Calculated reaction path (electronic energies, gas phase; ±0.6 kcal/mol)

CC#CO/C(=C\O)SC → C/C=C1/OC=C(SC)O1

Start (Å)
C 2.853 -1.094 1.327
C 1.668 -1.005 0.476
C 0.664 -0.946 -0.186
O -0.411 -0.895 -0.936
C -0.940 0.398 -1.152
C -0.163 1.449 -1.450
O 1.175 1.455 -1.621
S -2.670 0.477 -1.161
C -3.012 0.111 0.576
H 2.820 -1.998 1.932
H 3.765 -1.116 0.735
H 2.902 -0.239 1.999
H -0.623 2.413 -1.599
H 1.554 0.638 -1.269
H -2.629 0.901 1.216
H -4.092 0.046 0.676
H -2.571 -0.845 0.847

Saddle point (Å), 35 kcal/mol above the start
C 2.579 -0.941 1.213
C 1.766 -0.681 -0.003
C 0.691 -1.066 -0.558
O -0.316 -1.064 -1.285
C -0.974 0.278 -1.254
C -0.099 1.329 -1.467
O 1.141 1.247 -1.724
S -2.660 0.277 -1.033
C -2.834 0.217 0.772
H 2.274 -1.866 1.695
H 3.632 -1.008 0.953
H 2.458 -0.121 1.917
H -0.586 2.309 -1.422
H 1.884 0.216 -0.769
H -2.341 1.074 1.222
H -3.901 0.254 0.987
H -2.425 -0.708 1.168

Product (Å), -36 kcal/mol from the start
C 2.481 -1.514 0.625
C 2.302 -0.294 -0.222
C 1.113 0.170 -0.590
O -0.101 -0.377 -0.252
C -1.066 0.445 -0.833
C -0.446 1.427 -1.484
O 0.914 1.283 -1.377
S -2.734 0.040 -0.695
C -2.976 0.350 1.072
H 1.539 -2.042 0.753
H 3.194 -2.200 0.171
H 2.862 -1.258 1.615
H -0.821 2.255 -2.055
H 3.160 0.264 -0.565
H -2.862 1.407 1.291
H -3.991 0.034 1.303
H -2.276 -0.241 1.655

Bond lengths, start to saddle to product (Å; atoms in order): O7–H14 0.97, 1.59, 2.60; C2–H14 2.40, 1.18, 1.08; C3–O7 2.84, 2.63, 1.38


C[C@@H]1CC[C@]1(C)F → C=C1CCC1C.F (loss of hydrogen fluoride)

Start (Å)
C 1.877 -0.796 -0.351
C 0.719 0.173 -0.341
C 0.676 1.301 0.718
C -0.846 1.060 0.848
C -0.648 -0.311 0.189
C -1.673 -0.870 -0.754
F -0.435 -1.258 1.198
H 1.704 -1.612 -1.053
H 2.024 -1.227 0.638
H 2.796 -0.290 -0.645
H 0.561 0.598 -1.334
H 1.207 1.009 1.622
H 1.004 2.291 0.410
H -1.285 1.042 1.842
H -1.424 1.722 0.204
H -1.866 -0.164 -1.560
H -2.606 -1.065 -0.226
H -1.317 -1.805 -1.186

Saddle point (Å), 58 kcal/mol above the start
C 1.696 -0.979 -0.399
C 0.761 0.205 -0.443
C 0.753 1.281 0.675
C -0.789 1.341 0.532
C -0.714 0.042 -0.215
C -1.672 -0.885 -0.648
F -0.531 -1.092 1.515
H 1.461 -1.696 -1.186
H 1.599 -1.473 0.565
H 2.725 -0.649 -0.541
H 0.824 0.713 -1.415
H 1.030 0.838 1.626
H 1.309 2.195 0.488
H -1.406 1.349 1.423
H -1.113 2.125 -0.156
H -2.708 -0.574 -0.633
H -1.379 -1.368 0.460
H -1.379 -1.576 -1.428

Product (Å), +13 kcal/mol from the start
C 1.610 -0.939 -0.553
C 0.741 0.297 -0.631
C 0.717 1.296 0.560
C -0.822 1.414 0.396
C -0.757 0.153 -0.439
C -1.619 -0.828 -0.707
F -0.680 -1.553 2.120
H 1.402 -1.617 -1.382
H 1.430 -1.475 0.380
H 2.666 -0.674 -0.596
H 0.930 0.843 -1.559
H 0.976 0.793 1.491
H 1.301 2.206 0.458
H -1.435 1.389 1.294
H -1.103 2.277 -0.207
H -2.654 -0.767 -0.400
H -0.926 -1.311 1.257
H -1.309 -1.704 -1.264

Changing bonds at start, saddle and product (Å; atoms numbered as listed): C5–F7 1.40, 2.08, 3.08; C6–H17 1.09, 1.24, 2.14; F7–H17 2.60, 1.38, 0.93


C=C1C(C(O)=C=O)=CSC1N → NC1[S+]=CC2=C1CC([O-])=C2O (ring closure (ring of 5))

Start (Å)
C -1.604 -0.103 -0.785
C -0.320 -0.250 -0.437
C 0.421 0.518 0.566
C -0.002 1.801 1.092
O 0.640 2.348 2.199
C -0.899 2.586 0.501
O -1.678 3.292 0.003
C 1.533 -0.113 1.004
S 1.851 -1.660 0.266
C 0.560 -1.328 -1.036
N -0.174 -2.463 -1.502
H -2.041 -0.765 -1.518
H -2.233 0.656 -0.345
H 0.302 1.907 2.983
H 2.204 0.273 1.755
H 1.117 -0.908 -1.875
H 0.419 -3.111 -1.999
H -0.610 -2.952 -0.731

Saddle point (Å), 26 kcal/mol above the start
C -1.441 0.240 -0.599
C -0.219 -0.335 -0.264
C 0.468 0.326 0.790
C -0.103 1.593 1.062
O 0.515 2.492 1.910
C -1.048 1.978 0.117
O -1.762 2.887 -0.190
C 1.633 -0.319 1.153
S 1.967 -1.756 0.256
C 0.593 -1.357 -0.976
N -0.175 -2.438 -1.493
H -1.877 0.087 -1.578
H -2.163 0.292 0.211
H -0.154 2.903 2.460
H 2.357 0.052 1.861
H 1.151 -0.885 -1.790
H 0.385 -3.082 -2.033
H -0.641 -2.949 -0.756

Product (Å), +6 kcal/mol from the start
C -1.247 0.553 -0.786
C -0.008 -0.186 -0.389
C 0.671 0.391 0.635
C -0.068 1.582 1.009
O 0.257 2.426 1.981
C -1.225 1.728 0.192
O -2.039 2.651 0.296
C 1.848 -0.285 1.058
S 2.098 -1.719 0.121
C 0.576 -1.445 -0.938
N -0.380 -2.518 -0.972
H -1.222 0.902 -1.820
H -2.149 -0.047 -0.664
H -0.437 3.105 1.981
H 2.519 -0.008 1.852
H 0.942 -1.284 -1.954
H 0.001 -3.336 -1.428
H -0.650 -2.783 -0.033

Bond lengths, start to saddle to product (Å; atoms in order): C1–C6 3.06, 1.92, 1.53